Easiest reactions found, calculated (electronic energies, gas phase; products apart; closed-shell steps only; from a machine-learned potential, ±2 kJ/mol)

reaction, barrier, reaction energy (kJ/mol)
CC(F)C1=NCCS1>>C=CC1=NCCS1.F,261,50
CC(F)C1=NCCS1>>C/C(F)=C1\NCCS1,305,53
CC(F)C1=NCCS1>>C/C=N\C(=S)C(C)F,312,63
CC(F)C1=NCCS1>>CC(F)C1=[NH+][CH-]CS1,319,172
CC(F)C1=NCCS1>>CC(F)=C=NCCS,321,175
CC(F)C1=NCCS1>>C/C=C1/N=CCS1.F,363,49
CC(F)C1=NCCS1>>C/C=C1\N=CCS1.F,369,53